Partners for CS(=O)(=O)CN=C=S: lowest calculated barriers found (gas phase, no zero-point energy; relative to separate molecules)

- hydrogen bromide → CS(=O)(=O)CNC(=S)Br (barrier 82 ± 3 kJ/mol, reaction energy -54 ± 3 kJ/mol)
- hydroxyborane → C[SH](=O)(CN=C=S)OBO (barrier 130 ± 3 kJ/mol, reaction energy +48 ± 3 kJ/mol)
- 1,3-butadiene → CS(=O)(=O)CN1CC=CCC1=S (barrier 130 ± 9 kJ/mol, reaction energy -145 ± 4 kJ/mol)
- ethanol → CCOS(C)(=O)(O)CN=C=S (barrier 177 ± 3 kJ/mol, reaction energy +165 ± 3 kJ/mol)
- methylamine → CNS(C)(=O)(O)CN=C=S (barrier 226 ± 3 kJ/mol, reaction energy +170 ± 3 kJ/mol)